[1,3] hydrogen shift, calculated (gas phase, electronic energies; closed-shell steps only; from a machine-learned potential)

reaction energy, barrier in kcal/mol
NC(=O)CSC(=O)CC(=O)O>>N/C(O)=C\SC(=O)CC(=O)O  19.2 ± 0.8  58.5 ± 0.8
N=CC1=CN=C=C1N>>N=CC1=CN=CC1=N  -53.8 ± 2.2  24.9 ± 2.1
O=C(C[SiH3])SCc1ccco1>>O/C(=C\[SiH3])SCc1ccco1  18.6 ± 0.8  63.9 ± 0.8
COCCC(=O)SCC(N)=O>>COCCC(=O)S/C=C(\[NH3+])[O-]  35.7 ± 0.8  76.7 ± 0.8
C/C(=C\O)NO>>C/C(CO)=N\O  -14.8 ± 0.4  51.5 ± 0.4
Nc1ccc(CC(=O)SC[N+](=O)[O-])cc1>>Nc1ccc(CC(=O)S/C=[N+](/[O-])O)cc1  14.0 ± 1.1  63.6 ± 1.1